Loss of propene, calculated (gas phase, electronic energies; products apart; closed-shell steps only; ±0.6 kcal/mol)

barrier, reaction energy in kcal/mol
CC(C)N(C)/C(O)=N/C(=S)S → C/N=C(\O)NC(=S)S.C=CC: 56.6, +34.4
C=CCC(=O)NC=O → C=CC.O=C=NC=O: 57.3, +22.1
CCCN(C)/N=C\O → C/N=N/CO.C=CC: 61.0, +28.9
CSC=C=C(C)C(C)C → C=CC.CC#CCSC: 62.5, +27.8
C=CCC(O)(O)CSC → C=CC.CSC=C(O)O: 65.2, +21.7
C/C=C/[SiH](N)F → C=CC.N=[SiH]F: 74.5, +57.7